Isomers, calculated energies in kJ/mol (gas phase, no zero-point energy; best shapes found)

| isomer | energy |
|---|---|
| CSC1(O)C=C(N=N)CC1 | 0 |
| CSC(=O)[C@@H]1/C(=N/N)[C@@H]1C | 52 ± 3 |
| CSC(=O)CC1C=C1NN | 126 ± 3 |
| CS[C@]1(O)C[C@H]2/C(=N\N)[C@H]21 | 156 ± 3 |

---

| isomer | energy |
|---|---|
| O=CC1CC1 | 0 |
| C=C/C=C/O | 3 ± 1 |
| O[C@H]1[C@@H]2C[C@H]12 | 124 ± 1 |
| OCC1C=C1 | 171 ± 1 |

---

| isomer | energy |
|---|---|
| CCB(/C=C/CN)SCO | 0 |
| CCB(SCO)[C@H]1C[C@@H]1N | 17 ± 3 |
| CCB(CC1CN1)SCO | 52 ± 3 |

---

| isomer | energy |
|---|---|
| S=C=CC1CCOC1 | 0 |
| C#CSCOCC=C | 140 ± 2 |
| C=CCC1[C]SCO1 | 150 ± 2 |